Computed reactant, transition state and product (electronic energies, gas phase; ±0.4 kcal/mol)

CC#C[C@@H]1C[C@@]1(O)CC → CC=C=CCC(=O)CC

Start (Å)
C -1.019 0.853 -3.644
C -0.367 0.798 -2.338
C 0.199 0.786 -1.270
C 0.802 0.667 0.029
C 1.925 -0.347 0.239
C 0.566 -0.622 0.790
O -0.212 -1.606 0.173
C 0.316 -0.552 2.269
C -1.106 -0.124 2.600
H -0.473 1.507 -4.320
H -1.060 -0.138 -4.093
H -2.037 1.226 -3.554
H 0.845 1.574 0.616
H 2.716 -0.068 0.919
H 2.222 -0.914 -0.630
H -0.542 -1.246 -0.658
H 0.521 -1.538 2.692
H 1.036 0.139 2.711
H -1.305 0.881 2.225
H -1.823 -0.802 2.142
H -1.274 -0.123 3.676

Saddle point (Å), 28.7 kcal/mol above the start
C -1.152 0.362 -3.161
C -0.558 0.472 -1.810
C 0.305 1.057 -1.097
C 1.134 0.999 -0.019
C 2.001 -0.226 0.167
C 0.677 -0.694 0.654
O -0.120 -1.364 -0.111
C 0.288 -0.508 2.100
C -1.147 -0.030 2.268
H -0.622 0.980 -3.882
H -1.116 -0.674 -3.496
H -2.198 0.662 -3.145
H 1.083 1.732 0.772
H 2.782 -0.116 0.910
H 2.330 -0.695 -0.750
H -0.625 -0.566 -0.913
H 0.411 -1.483 2.582
H 0.987 0.175 2.585
H -1.277 0.957 1.825
H -1.832 -0.714 1.771
H -1.416 0.026 3.321

Product (Å), -14.7 kcal/mol from the start
C -0.908 1.531 -3.227
C -1.037 1.129 -1.786
C -0.032 1.021 -0.955
C 0.981 0.885 -0.135
C 1.708 -0.430 0.055
C 0.884 -1.385 0.898
O 0.587 -2.486 0.494
C 0.424 -0.904 2.261
C -1.095 -0.970 2.379
H 0.132 1.693 -3.495
H -1.317 0.757 -3.875
H -1.466 2.448 -3.422
H 1.291 1.737 0.458
H 2.655 -0.249 0.568
H 1.912 -0.915 -0.896
H -2.032 0.911 -1.411
H 0.883 -1.565 2.998
H 0.784 0.107 2.447
H -1.563 -0.282 1.677
H -1.443 -1.976 2.155
H -1.418 -0.706 3.384

Bond lengths, start to saddle to product (Å; atoms in order): C4–C6 1.52, 1.88, 2.50; O7–H16 0.96, 1.24, 4.69; C2–H16 2.65, 1.37, 1.09